Reactions found by calculation (gas phase, no zero-point energy; products apart; closed-shell steps only; machine-learned potential)

reactant: FC#C[C@@:1]12[CH2:2][C@@H:3]1[O:4]2
product: FC#C[C:1](=[CH2:2])[CH:3]=[O:4]
bonds: broken C1–O4, C2–C3
barrier: 17.9 ± 0.5 kcal/mol
reaction energy: -57.5 ± 0.5 kcal/mol

reactant: FC#C[C@@:1]12[CH2:2][C@@H:3]1[O:4]2
product: FC#C[C:1]([CH:3]=[CH2:2])=[O:4]
bonds: broken C1–C2, C3–O4
barrier: 21.2 ± 0.5 kcal/mol
reaction energy: -57.9 ± 0.5 kcal/mol


reactant: CC1=C(C)[CH2:3][CH:1]([NH2:2])CS1
product: CC1=C(C)[CH:3]=[CH:1]CS1.[NH3:2]
bonds: broken C1–N2, C3–H4; formed N2–H4
barrier: 60.3 ± 0.6 kcal/mol
reaction energy: 13.2 ± 0.6 kcal/mol

reactant: CC1=C(C)S[CH2:1]C([NH2:2])C1
product: CC1=C(C)S[CH-:1]C([NH3+:2])C1
bonds: broken C1–H3; formed N2–H3
barrier: 71.3 ± 0.6 kcal/mol
reaction energy: 67.3 ± 0.6 kcal/mol

reactant: CC1=[C:1](C)S[CH2:2][CH:3](N)[CH2:4]1
product: CC([CH:1](C)S/[CH:2]=[CH:3]/N)=[CH2:4]
bonds: broken C2–H5, C3–C4; formed C1–H5
barrier: 81.7 ± 0.6 kcal/mol
reaction energy: 19.2 ± 0.6 kcal/mol

reactant: CC1=[C:1](C)[S:2][CH2:3]C(N)C1
product: C/C(CC(N)[CH:3]=[S:2])=[CH:1]\C
bonds: broken C1–S2, C3–H4; formed C1–H4
barrier: 86.8 ± 2.1 kcal/mol
reaction energy: 21.9 ± 0.6 kcal/mol

reactant: CC1=C(C)S[CH2:1][CH:2]([NH2:3])C1
product: C/C(C[CH:2]=[NH:3])=C(\C)S[CH3:1]
bonds: broken C1–C2, N3–H4; formed C1–H4
barrier: 102.4 ± 0.6 kcal/mol
reaction energy: 18.4 ± 0.6 kcal/mol

reactant: CC1=C(C)[CH2:3][CH:1]([NH2:2])CS1
product: CC(SC[CH:1]=[NH:2])=C(C)[CH3:3]
bonds: broken C1–C3, N2–H4; formed C3–H4
barrier: 104.1 ± 0.6 kcal/mol
reaction energy: 17.2 ± 0.6 kcal/mol


reactant: C[C@H](SC(C)(C)Cl)[C@@H:1]1[S:2][C:3]1=N
product: CC(SC(C)(C)Cl)[CH:1]=[S:2].[NH+]#[C-:3]
bonds: broken C1–C3, S2–C3
barrier: 42.8 ± 0.8 kcal/mol
reaction energy: 23.4 ± 0.8 kcal/mol

reactant: C[C@H](SC(C)(C)Cl)[C@@H:1]1[S:2][C:3]1=N
product: CC(SC(C)(C)Cl)[C:1]([SH:2])=[C:3]=N
bonds: broken C1–H4, S2–C3; formed S2–H4
barrier: 53.0 ± 0.8 kcal/mol
reaction energy: 4.8 ± 0.8 kcal/mol

reactant: C[C@H](SC(C)(C)Cl)[C@@H:1]1[S:2][C:3]1=N
product: CC(SC(C)(C)Cl)[C:1](=[S:2])[CH:3]=N
bonds: broken C1–H4, S2–C3; formed C3–H4
barrier: 53.5 ± 0.8 kcal/mol
reaction energy: -4.8 ± 0.8 kcal/mol